[1,5] hydrogen shift, calculated barrier and reaction energy (gas phase, no zero-point energy; closed-shell steps only; ±0.6 kcal/mol)

(barrier, reaction energy; kcal/mol)
- C=C(C)c1c[nH]oc1=O → C=C(C)c1cnoc1O: 106.5, 1.9
- C/C(S)=C\C(F)=C=O → C=C(S)/C=C(/F)C=O: 24.4, -9.9
- C=C(O)/C(C=O)=C/CC → C=C(O)C(/C=C\C)=C/O: 32.6, 2.5
- C=CC1=C(P)C1Cl → C/C=C1C(P)=C/1Cl: 71.1, 13.3
- C=C/C(CN)=C(\C)C=O → C=C(C=O)/C(=C\C)CN: 39.0, 0.6
- C/C=C/C(C/C=C\O)=N\C → C=N/C(=C\CC)C/C=C\O: 39.4, 0.6
- C/C(C(=N)P)=C1/CN1 → C/C(C1=CN1)=C(/N)P: 48.4, 26.5